Calculated barriers for different R in [R]CC(=N)O (loss of isocyanic acid) (electronic energies, gas phase; closed-shell steps only; lowest routes found; machine-learned potential, ±0.5 kcal/mol)

R = tert-butyl: CC(C)(C)CC(=N)O → CC(C)(C)C.N=C=O

barrier, kcal/mol
CC(C)(C)CC(=N)O → CC(C)(C)C.N=C=O: 86
N=C(O)Cc1ccncc1 → Cc1ccncc1.N=C=O: 87
N=C(O)CC1CO1 → CC1CO1.N=C=O: 85
N=C(O)CC1CCC1 → CC1CCC1.N=C=O: 86
CCCC(=N)O → CCC.N=C=O: 85
CN(C)CC(=N)O → CN(C)C.N=C=O: 90
N#CCCC(=N)O → CCC#N.N=C=O: 88
N=C(O)Cc1ccc(Cl)cc1 → Cc1ccc(Cl)cc1.N=C=O: 87
COc1ccc(CC(=N)O)cc1 → COc1ccc(C)cc1.N=C=O: 86
N=C(O)CBr → CBr.N=C=O: 86
N=C(O)CCl → CCl.N=C=O: 87
CC(C)CC(=N)O → CC(C)C.N=C=O: 85
C=CCCC(=N)O → C=CCC.N=C=O: 84
N=C(O)Cc1ccco1 → Cc1ccco1.N=C=O: 83
N=C(O)CCN → CCN.N=C=O: 84
CSCC(=N)O → CSC.N=C=O: 84
CC(=O)OCC(=N)O → COC(C)=O.N=C=O: 71
COCCC(=N)O → CCOC.N=C=O: 85
Cc1ccc(CC(=N)O)cc1 → Cc1ccc(C)cc1.N=C=O: 84
N=C(O)COC(F)(F)F → COC(F)(F)F.N=C=O: 89
N=C(O)CCO → CCO.N=C=O: 86
N=C(O)CS → CS.N=C=O: 85
N=C(O)CC(F)F → CC(F)F.N=C=O: 85
N=C(O)CC(=O)O → CC(=O)O.N=C=O: 85
N=C(O)CF → CF.N=C=O: 91
N=C(O)CC(F)(F)F → CC(F)(F)F.N=C=O: 83
N=C(O)CB(O)O → CB(O)O.N=C=O: 87
CC(=O)CCC(=N)O → CCC(C)=O.N=C=O: 83
CP(C)CC(=N)O → CP(C)C.N=C=O: 83
CC(=N)O → C.N=C=O: 86
N=C(O)CN → CN.N=C=O: 87
N=C(O)CCc1ccccc1 → CCc1ccccc1.N=C=O: 84
COCC(=N)O → COC.N=C=O: 89
N=C(O)CCC(=O)O → CCC(=O)O.N=C=O: 90
C[Si](C)(C)CC(=N)O → C[Si](C)(C)C.N=C=O: 79
N=C(O)CC1CC1 → CC1CC1.N=C=O: 87
N=C(O)CCCO → CCCO.N=C=O: 85